Lowest calculated barriers found (electronic energies, gas phase; products apart; closed-shell steps only)

reaction, barrier, reaction energy (kcal/mol)
CCC(NO)OCO -> C=O.CCC(O)NO | 48 ± 1 | 16 ± 1
CCC(NO)OCO -> CC/C=N/O.OCO | 59 ± 1 | 7 ± 1
CCC(NO)OCO -> CCC(=N)OCO.O | 67 ± 1 | -33 ± 1
CCC(NO)OCO -> CCNC(O)OCO | 82 ± 1 | -34 ± 1
CC1NCC(=O)C1(F)F -> CC1=C(F)C(=O)CN1.F | 68 ± 1 | 6 ± 1
CC1NCC(=O)C1(F)F -> C=CC(F)(F)C(=O)CN | 76 ± 1 | 12 ± 1
CC1NCC(=O)C1(F)F -> C[C@@H]1N2C[C@]2(O)C1(F)F | 81 ± 1 | 32 ± 1
CC1NCC(=O)C1(F)F -> C=NC(C)C(F)(F)C=O | 88 ± 2 | 17 ± 1
CC[SiH2]C1CN1C -> [CH2-]/[N+](C)=C\[SiH2]CC | 43 ± 1 | 15 ± 1
CC[SiH2]C1CN1C -> C=CN(C)[SiH2]CC | 50 ± 2 | -29 ± 1
CC[SiH2]C1CN1C -> CC[SiH-]C1C[NH+]1C | 55 ± 1 | 46 ± 1
CC[SiH2]C1CN1C -> C=NCC[SiH2]CC | 66 ± 2 | -15 ± 1
CC[SiH2]C1CN1C -> CC[SiH2][C-]1C[NH+]1C | 66 ± 1 | 45 ± 1
S=NC1CCNOC1 -> SN1[C@@H]2CCNO[C@@H]21 | 49 ± 2 | 4 ± 2
S=NC1CCNOC1 -> S/N=C1/CCNOC1 | 56 ± 2 | -17 ± 2
S=NC1CCNOC1 -> [O-][NH+]1CCC(N=S)C1 | 60 ± 2 | 18 ± 2
S=NC1CCNOC1 -> S/N=C1\CCNOC1 | 61 ± 2 | -18 ± 2
S=NC1CCNOC1 -> N=CCC(CO)N=S | 62 ± 2 | -24 ± 2
S=NC1CCNOC1 -> N[C@@H]1C[C@@H](N=S)CO1 | 80 ± 2 | -36 ± 2